Easiest reactions found, calculated (gas phase, electronic energies; reactants and products apart)

CSC(C)(C)/C(O)=C/N

| product | barrier (kcal/mol) | reaction energy (kcal/mol) |
|---|---|---|
| C=S.CC(C)=C(O)CN | 44.3 ± 0.6 | 31.3 ± 0.6 |
| CC(C)=C(O)C=N.CS | 55.1 ± 2.1 | 16.5 ± 0.6 |
| CSC(C)(C)C(O)C=N | 63.9 ± 0.7 | 3.2 ± 0.6 |

CCCC(N)C#CO

| product | barrier (kcal/mol) | reaction energy (kcal/mol) |
|---|---|---|
| C=CC.NC=C=CO | 54.8 ± 0.6 | 12.9 ± 0.6 |
| N[C@@H]1CCC[C@@H]1[C]O | 58.1 ± 0.6 | 6.6 ± 0.6 |
| CCCC(N)C=C=O | 61.4 ± 0.6 | -30.8 ± 0.6 |
| C[C@@H]1C[C@H]2[NH2+][C-]2[C@H]1O | 66.0 ± 2.1 | 24.4 ± 0.6 |
| CCCC(N)=C=C=O.[H][H] | 72.0 ± 0.6 | -0.9 ± 0.6 |
| C#CO.CCCC=N | 74.6 ± 0.6 | 20.3 ± 0.6 |
| CCCC1N/C1=C/O | 84.4 ± 2.1 | -1.0 ± 0.6 |
| CCC.N=CC#CO | 105.1 ± 0.6 | 17.3 ± 0.6 |

COC[O+](CCCl)[BH-](C)C

| product | barrier (kcal/mol) | reaction energy (kcal/mol) |
|---|---|---|
| CB(C)OCCCl.COC | 49.3 ± 0.7 | -33.5 ± 0.7 |
| CCCl.COCOB(C)C | 69.0 ± 0.8 | -41.5 ± 0.7 |

C/C=N/CC#CO

| product | barrier (kcal/mol) | reaction energy (kcal/mol) |
|---|---|---|
| C/C=[NH+]/CC#C[O-] | 38.8 ± 0.5 | 12.2 ± 0.5 |
| C/C=N/C=C\[C]O | 65.1 ± 0.6 | 14.5 ± 0.5 |

NC1=CNN=CC1N

| product | barrier (kcal/mol) | reaction energy (kcal/mol) |
|---|---|---|
| C#N.N=C/C(N)=C/N | 35.6 ± 0.6 | -0.7 ± 0.6 |
| C#N.N=C/C(N)=C\N | 41.0 ± 0.6 | 4.5 ± 0.6 |
| NC1=C[N-][NH2+]C=C1N | 43.9 ± 0.6 | 30.7 ± 0.6 |
| N=C1CNN=CC1N | 73.1 ± 0.6 | 3.6 ± 0.6 |
| N[C@@]12CNN=C[C@@H]1N2 | 76.1 ± 0.6 | 14.0 ± 0.6 |
| NC1=CNN[C]C1N | 81.9 ± 0.6 | 42.5 ± 0.6 |
| N[C@@H]1CN2N=C[C@]12N | 89.2 ± 0.6 | 36.5 ± 0.6 |

CS/C(S)=C\F.ONCPCS

| product | barrier (kcal/mol) | reaction energy (kcal/mol) |
|---|---|---|
| CSC(S)(CF)SCPCNO | 36.6 ± 2.2 | -21.2 ± 0.8 |
| CS[C@@H](S)[C@@H](F)SCPCNO | 47.8 ± 0.8 | -23.2 ± 0.8 |
| CS[C@@H](S)[C@@H](F)P(CS)CNO | 66.5 ± 0.8 | -25.9 ± 0.8 |

O=N/C(S)=C/F.OCC1C=C1S

| product | barrier (kcal/mol) | reaction energy (kcal/mol) |
|---|---|---|
| OC[C@@H]1[C@H]2[C@H](F)C(S)=NO[C@]21S | 14.6 ± 0.8 | -64.5 ± 0.9 |
| [O-]/N=C1/[SH+]C2(S)C(CO)C2C1F | 23.0 ± 0.8 | -26.2 ± 0.9 |
| O=N[C@@](S)(CF)[C@@H]1C(=S)[C@H]1CO | 29.9 ± 0.9 | -33.3 ± 0.9 |

C[SiH](C)N=N.NC1(N)CSC1

| product | barrier (kcal/mol) | reaction energy (kcal/mol) |
|---|---|---|
| C[Si-](C)[S+]1CC(N)(N)C1.N#N.[H][H] | 49.9 ± 0.8 | -0.5 ± 0.8 |
| C[SiH](C)/N=[NH+]/CC(N)(N)C[S-] | 53.1 ± 0.8 | -0.4 ± 0.8 |

C[C@@H]1O[C@@H]2C[C@H]1C(=O)O2

| product | barrier (kcal/mol) | reaction energy (kcal/mol) |
|---|---|---|
| C[C@@H]1OC=C[C@H]1C(=O)O | 47.1 ± 0.4 | 3.6 ± 0.4 |
| CC=O.O=C=CCC=O | 58.5 ± 0.4 | 44.7 ± 0.4 |
| C=C[C@H]1C[C@@H](O)OC1=O | 67.2 ± 0.4 | 4.8 ± 0.4 |
| C[C@@H]1O[C]C[C@H]1C(=O)O | 69.8 ± 0.4 | 42.4 ± 0.4 |
| C[C@H](O)[C@H]1C[C]OC1=O | 78.8 ± 0.4 | 54.9 ± 0.4 |
| C[C@@H]1O[C@@H]2CC1=C(O)O2 | 82.8 ± 0.4 | 64.8 ± 0.4 |

CCO/C(Br)=C(\C)CC

| product | barrier (kcal/mol) | reaction energy (kcal/mol) |
|---|---|---|
| C=C.CCC(C)C(=O)Br | 40.0 ± 0.6 | -0.6 ± 0.6 |
| CCC(C)(CC)C(=O)Br | 69.1 ± 0.7 | -26.5 ± 0.6 |
| C/C=[O+]/[C-](Br)C(C)CC | 78.3 ± 2.1 | 46.8 ± 0.6 |
| CCO/C(C)=C(\Br)CC | 83.1 ± 0.8 | 1.1 ± 0.6 |

C#CC1C=CPCC1

| product | barrier (kcal/mol) | reaction energy (kcal/mol) |
|---|---|---|
| C#C/C=C/C=P.C=C | 52.5 ± 0.6 | 40.8 ± 0.6 |
| C1=CC2C=C2CCP1 | 79.4 ± 2.1 | 19.0 ± 0.6 |
| C#CC1CC=PCC1 | 80.3 ± 2.1 | -1.9 ± 0.6 |
| C#CC(C=C)CC=P | 81.0 ± 0.6 | 23.9 ± 0.6 |

NCON=S.O=NC#CO

| product | barrier (kcal/mol) | reaction energy (kcal/mol) |
|---|---|---|
| C=N.O=C=C=NO.O=NS | 0.1 ± 0.7 | -12.8 ± 0.7 |